Calculated relative energies of isomers, eV (electronic energies, gas phase; best shapes found; ±0.02 eV)

isomer,energy
C=CC(=C=S)[SiH2]C,0.00
C[SiH2]C1=CCS[C]1,1.02
C[SiH2]C1=[C-][S+]=CC1,1.90
C[SiH2]c1[c-][sH+]cc1,2.16

---

isomer,energy
C/C(=C/[SiH3])CBr,0.00
C=C(C)C([SiH3])Br,0.04
C[C@]1(Br)C[C@H]1[SiH3],0.31
CC(Br)CC=[SiH2],0.83